Calculated reactions, lowest barriers found (gas phase, no zero-point energy; products apart; closed-shell steps only)

reaction, barrier, reaction energy (kJ/mol)
CC(=N)C(C)C(=N)O >> CC(=N)C(C)C(N)=O  147 ± 2  -55 ± 2
CC(=N)C(C)C(=N)O >> C/C(N)=C(\C)C(=N)O  261 ± 2  -6 ± 2
CC(=N)C(C)C(=N)O >> CC(=N)C(C)C#N.O  269 ± 2  39 ± 2
CC(=N)C(C)C(=N)O >> CC(=N)C(C)=C=N.O  349 ± 2  124 ± 2
CC(=N)C(C)C(=N)O >> C.CC(C#N)C(=N)O  432 ± 2  24 ± 2
CC(C)/C=C(/F)C#N >> C/C=C/C(F)=C=NC  326 ± 9  139 ± 2
CC(C)/C=C(/F)C#N >> CC(C)C#CC#N.F  332 ± 2  83 ± 2
CC(C)/C=C(/F)C#N >> C[C@@H]1C[C@H]1C(F)=C=N  361 ± 9  156 ± 2
CC(C)/C=C(/F)C#N >> C[C@@H]1C[C@H]1[C@H](F)C#N  374 ± 9  33 ± 2
CC(C)/C=C(/F)C#N >> CC1C=C(F)C(=N)C1  395 ± 2  -25 ± 2
CCC1(C#N)CCO1 >> C=C(C#N)CC.C=O  239 ± 9  40 ± 2
CCC1(C#N)CCO1 >> C=C.CCC(=O)C#N  276 ± 2  37 ± 2
CCC1(C#N)CCO1 >> CCC(=C=N)CC=O  359 ± 2  28 ± 2
CCC1(C#N)CCO1 >> CC/C(C#N)=C/CO  377 ± 2  -44 ± 2
CCC1(C#N)CCO1 >> C=CC(O)(C#N)CC  414 ± 2  -34 ± 2
C[C@@]12N=C[C@@H]1C(=O)S2 >> Cc1nccc(=O)s1  120 ± 2  -137 ± 2
C[C@@]12N=C[C@@H]1C(=O)S2 >> CC1=NC=C1.O=C=S  201 ± 3  131 ± 2
C[C@@]12N=C[C@@H]1C(=O)S2 >> CC1=N[C@@H]2OC(=S)[C@H]12  204 ± 2  72 ± 2
C[C@@]12N=C[C@@H]1C(=O)S2 >> C#N.CC1=CC(=O)S1  236 ± 3  19 ± 2
C[C@@]12N=C[C@@H]1C(=O)S2 >> [C-]#[N+]C1(C)CC(=O)S1  283 ± 2  -24 ± 2